Computed activation energies (gas phase, no zero-point energy; relative to separate molecules; closed-shell steps only)

product, barrier (kcal/mol)

Start: C=CC(NC)O/C=C/C
CN/C=C/CC(C)C=O	22 ± 1  ([3,3] sigmatropic shift)
C/C=C/O.C=C/C=N/C	44 ± 1
C=C=CNC.CCC=O	49 ± 1
C/C=C/O.C=C=CNC	57 ± 1
CNC1=CCC(C)CO1	65 ± 1
C=C[C-](NC)/[O+]=C/CC	66 ± 1  ([1,4] hydrogen shift)
C/C=C/O[C@H]1[C@H](C)N1C	79 ± 1

---

Start: CC1=CC(F)C(S)=C1C
CC1=C(C)C(S)=C(F)C1	37 ± 1  ([1,5] hydrogen shift)
CC1=C(C)C(S)C(F)=C1	38 ± 1  ([1,5] hydrogen shift)
CC1=C(C)C(=S)C=C1.F	47 ± 1  (loss of hydrogen fluoride)
CC1=C(C)C(F)(S)C=C1	49 ± 1  ([1,5] shift of a group)
CC1=C(C)C(F)C=C1S	53 ± 1  ([1,5] shift of a group)

---

Start: O[C@]12C[C@H](CS1)N2
OC1=NC(CS)C1	32 ± 1
O=C1CC(CS)N1	33 ± 1
NC1CSC(=O)C1	48 ± 1
C=C(O)SCC=N	50 ± 2
CC1CSC(=O)N1	72 ± 1

---

Start: CC1=C(C)C2C(=S)C(C)=C2C1
C=C1[C@H]2C(=S)[C@H](C)[C@]23C[C@]13C	76 ± 1

---

Start: C=CC=C(O)O.O/C=C/C(O)=S
C=C[C@H](C(=O)O)[C@@H](CO)C(O)=S	37 ± 1  (addition)

---

Start: C/C=C(/C)C(CN)SC
C=S.CC/C(C)=C/CN	43 ± 1
C=N.CC/C(C)=C\SC	64 ± 1
CC[C@]1(C)NC[C@H]1SC	79 ± 1
CC[C@]1(C)CS[C@@H]1CN	95 ± 1

---

Start: C=C(C)OC(=N)CP
CC(C)=O.N#CCP	33 ± 1  (loss of acetone)
C#CC.NC(=O)CP	51 ± 1
C=C=C.NC(=O)CP	55 ± 1
C=C(C)O.N#CCP	59 ± 1
C=C(C)OC1(N)CP1	62 ± 1
CC1CPCC(=N)O1	62 ± 1

---

Start: CC1=C(O)ONCCC1C
C[C@H]1CCN[C@@]1(C)C(=O)O	19 ± 2  ([1,3] shift of a group)
CC(=C=O)C(C)CCNO	43 ± 1
C[C@H]1C(=O)ONCC[C@H]1C	55 ± 1  ([1,3] hydrogen shift)
C[C@H]1CCN2O[C@@H](O)[C@@]12C	70 ± 2

---

Start: BCC(=O)OC.C[C@@H](N)[C@H](C)O
BC.COC(=O)N[C@H](C)[C@H](C)O	54 ± 1

---

Start: CCC(C)(F)OC=S
C=C(F)CC.O=CS	43 ± 1
CCC(C)(F)SC=O	50 ± 1  ([1,3] shift of a group)
C=C(CC)OC=S.F	58 ± 1  (loss of hydrogen fluoride)
C/C=C(/C)OC=S.F	59 ± 1  (loss of hydrogen fluoride)
C/C=C(\C)OC=S.F	60 ± 1  (loss of hydrogen fluoride)

---

Start: CCC#CPS.CNNC(C)=S
CCC(=C=PS)C(C)(S)NNC	31 ± 1  (addition)
CCC#CPS.CN/N=C(\C)S	51 ± 1  ([1,3] hydrogen shift)

---

Start: CO[C@H]([SiH2]O)[C@@H]1C/C1=N\N
C=C1[C@@H]([C@H](OC)[SiH2]O)N1N	36 ± 2  ([1,3] shift of a group)
C=CC(OC)[SiH2]O.[C-]#[N+]N	63 ± 2  (retro-[2+1] cycloaddition)